Computed reactions, easiest found (electronic energies, gas phase; relative to separate molecules; products apart, ions in contact; closed-shell steps only; from a machine-learned potential)

# C[C@@H](Cl)[C@H](C)Cl.ClCC1BC1

| product | reaction energy (eV) | barrier (eV) |
|---|---|---|
| C[C@@H](BC[C@@H](Cl)[C@H](C)Cl)CCl | -1.90 ± 0.03 | 0.49 ± 0.03 |
| C[C@H](Cl)[C@H](Cl)CBCCCCl | -1.99 ± 0.03 | 0.50 ± 0.03 |
| C[C@H](Cl)[C@@](C)(Cl)BCCCCl | -1.93 ± 0.03 | 0.67 ± 0.03 |

* * *

# CN1[C@@H](N)C[C@H]1P

| product | reaction energy (eV) | barrier (eV) |
|---|---|---|
| CNC(N)CC=P | -0.14 ± 0.02 | 1.76 ± 0.02 |
| CNC(P)CC=N | -0.09 ± 0.02 | 2.44 ± 0.02 |
| CC(P)N(C)C=N | -0.47 ± 0.02 | 4.05 ± 0.02 |

* * *

# C/C=C/C(C)(OC)[SiH2]P

| product | reaction energy (eV) | barrier (eV) |
|---|---|---|
| C=O.CC/C=C(\C)[SiH2]P | 0.32 ± 0.03 | 1.98 ± 0.03 |
| C=C(/C=C/C)[SiH2]P.CO | 0.45 ± 0.03 | 2.55 ± 0.03 |
| CC=C=C(C)[SiH2]P.CO | 0.92 ± 0.03 | 3.20 ± 0.03 |

* * *

# CCC(/C=C/N)CC

| product | reaction energy (eV) | barrier (eV) |
|---|---|---|
| C=C.CC/C=C/CN | 1.34 ± 0.02 | 2.81 ± 0.02 |
| C=C.CC/C=C\CN | 1.41 ± 0.02 | 2.88 ± 0.02 |
| CCC(CC)CC=N | -0.03 ± 0.02 | 2.93 ± 0.02 |

* * *

# C/C(=C/C=O)C(C)(O)[SiH3]

| product | reaction energy (eV) | barrier (eV) |
|---|---|---|
| C[C@H]1C=CO[SiH2][C@]1(C)O | -1.69 ± 0.03 | 1.22 ± 0.03 |
| C/C=C/C=O.CC(=O)[SiH3] | 0.55 ± 0.03 | 4.25 ± 0.03 |

* * *

# C=C1C(CC)=CN1CN

| product | reaction energy (eV) | barrier (eV) |
|---|---|---|
| C=C=C(/C=N/CN)CC | -0.11 ± 0.03 | 1.45 ± 0.03 |
| C=C1N=CC1CC.C=N | 0.65 ± 0.03 | 1.97 ± 0.03 |
| C=N.CCC1=C(C)N=C1 | 1.83 ± 0.03 | 2.64 ± 0.03 |
| C=C1[N-]C=C1CC.C=[NH2+] | 2.69 ± 0.09 | 2.77 ± 0.09 |